Easiest reactions found, calculated (gas phase, no zero-point energy; relative to the pair in contact; products in contact; ±3 kJ/mol)

Reactions of C=[O+]C.O=C/C=C/CCl
* C/[O+]=C/C=C/CCl.C=O, barrier 37 kJ/mol; reaction energy -52 kJ/mol  (substitution at carbon)
* C=[O+]CC(C=O)CCCl, barrier 66 kJ/mol; reaction energy -79 kJ/mol  (addition)
* ClCC1CC=[O+]COC1, barrier 72 kJ/mol; reaction energy -133 kJ/mol
* C[OH+]CC(C=C=O)CCl, barrier 111 kJ/mol; reaction energy -71 kJ/mol  (addition)